Easiest reactions found, calculated (gas phase, electronic energies; products apart; closed-shell steps only; machine-learned potential)

reaction, barrier, reaction energy (kcal/mol)
C=CC[C@H]1CC[C@H](C)CC1>>C[C@]12CCC[C@H](CC1)CC2,104.5 ± 0.5,-10.6 ± 0.4
C=CC[C@H]1CC[C@H](C)CC1>>C[C@@H]1CC[C@H]2CCC[C@@H]1C2,108.8 ± 0.5,-13.2 ± 0.4
CC1CC(F)=C=NO1>>C=C(F)C#N.CC=O,3.1 ± 0.6,-59.7 ± 0.6
CC1C(=O)N=C=C1CCN>>C/C=C(/C#N)CCN.[C-]#[O+],7.5 ± 2.1,-54.3 ± 2.1
CC1C(=O)N=C=C1CCN>>C=C1C=NC(=O)C1C.C=N,22.9 ± 2.1,-39.0 ± 2.1
CC1C(=O)N=C=C1CCN>>CC1=C(O)N=C=C1CCN,72.0 ± 2.2,9.0 ± 2.1
O=C=C=NC1(P)CCSC1>>N#CC=O.P=C1CCSC1,16.0 ± 0.7,-15.3 ± 0.7
O=C=C=NC1(P)CCSC1>>N#CC=O.PC1=CSCC1,25.8 ± 0.7,-17.1 ± 0.7
O=C=C=NC1(P)CCSC1>>N#CC=O.PC12[CH-][S+]1CC2,64.5 ± 0.8,49.2 ± 0.7
CC[C@@]1(C)CCN[C@H](N)O1>>CCC(C)(O)CC/N=C/N,45.5 ± 0.7,1.1 ± 0.7
CC[C@@]1(C)CCN[C@H](N)O1>>CCC(C)(O)CCNC=N,53.1 ± 0.7,4.8 ± 0.7
CC/N=C\N=O>>C/C=N/C=N\O,22.1 ± 2.1,-22.3 ± 2.0
CC/N=C\N=O>>C/C=N\C=N/O,22.4 ± 2.0,-20.5 ± 2.0
CC/N=C\N=O>>C=N/C=N\OC,59.6 ± 2.0,-4.7 ± 2.0